Easiest reactions found, calculated (electronic energies, gas phase; relative to separate molecules; products apart, ions in contact; closed-shell steps only; machine-learned potential)

**CN1C(O)=CC1O**
  C/N=C(O)/C=C/O   barrier 17.9 ± 0.5 kcal/mol; reaction energy -22.2 ± 0.5 kcal/mol  (ring opening)
  C/N=C(O)\C=C\O   barrier 26.4 ± 0.5 kcal/mol; reaction energy -23.7 ± 0.5 kcal/mol  (ring opening)
  C/N=C(O)/C=C\O   barrier 29.4 ± 0.5 kcal/mol; reaction energy -31.1 ± 0.5 kcal/mol  (ring opening)
  CN/C(O)=C\C=O   barrier 44.7 ± 0.5 kcal/mol; reaction energy -34.0 ± 0.5 kcal/mol
  CNC(O)C=C=O   barrier 49.3 ± 0.5 kcal/mol; reaction energy -12.8 ± 0.5 kcal/mol

**CC1C[SiH2]CO1**
  C=CC[SiH2]CO   barrier 65.0 ± 0.4 kcal/mol; reaction energy 11.7 ± 0.4 kcal/mol
  CC1C[SiH-]C[OH+]1   barrier 72.4 ± 0.4 kcal/mol; reaction energy 60.9 ± 0.4 kcal/mol  (hydrogen shift)
  C/C=C/[SiH2]CO   barrier 72.7 ± 0.4 kcal/mol; reaction energy 11.0 ± 0.4 kcal/mol
  C/C=C\[SiH2]CO   barrier 75.8 ± 0.4 kcal/mol; reaction energy 11.5 ± 0.4 kcal/mol
  C=COC[SiH2]C   barrier 97.6 ± 0.4 kcal/mol; reaction energy 13.2 ± 0.4 kcal/mol

**NCCN(N)CS**
  NCC[NH+](N)C[S-]   barrier 30.6 ± 0.5 kcal/mol; reaction energy 13.0 ± 0.5 kcal/mol  ([1,3] hydrogen shift)
  N.NCC/N=C/S   barrier 67.3 ± 0.5 kcal/mol; reaction energy -13.7 ± 0.5 kcal/mol  (loss of ammonia)
  N.NC/C=N/CS   barrier 74.4 ± 0.5 kcal/mol; reaction energy -10.6 ± 0.5 kcal/mol  (loss of ammonia)

**NCC1=NOC1.O=NC1=CC1=O**
  N/C=C1\CON1N(O)C1=CC1=O   barrier 23.6 ± 0.8 kcal/mol; reaction energy -14.0 ± 0.8 kcal/mol  (addition)

**C=C[C@@H](O)[C@](O)(NC)OC**
  C=CC(O)/C(=N/C)OC.O   barrier 38.3 ± 0.7 kcal/mol; reaction energy 11.5 ± 0.7 kcal/mol  (loss of water)
  C=CC(O)C(=O)OC.CN   barrier 39.6 ± 0.7 kcal/mol; reaction energy -0.3 ± 0.7 kcal/mol  (loss of methylamine)
  C/C=C\O.CNC(=O)OC   barrier 41.9 ± 0.7 kcal/mol; reaction energy -13.1 ± 0.7 kcal/mol
  C/C=C/O.C/N=C(\O)OC   barrier 54.1 ± 0.7 kcal/mol; reaction energy 6.7 ± 0.7 kcal/mol
  C=CC(O)/C(O)=N\C.CO   barrier 59.4 ± 0.7 kcal/mol; reaction energy 14.3 ± 0.7 kcal/mol  (loss of methanol)
  C=C=CC(O)(NC)OC.O   barrier 86.7 ± 0.7 kcal/mol; reaction energy 27.1 ± 0.7 kcal/mol  (loss of water)

**CC(S)OC=N.CO/C=C(/C)Br**
  CO[C@@H](S[C@@H](C)OC=N)[C@H](C)Br   barrier 39.3 ± 0.8 kcal/mol; reaction energy -22.2 ± 0.8 kcal/mol  (addition)
  CO[C@@H](/N=C\O[C@H](C)S)[C@H](C)Br   barrier 60.5 ± 0.8 kcal/mol; reaction energy -15.7 ± 0.8 kcal/mol  (addition)

**C/N=C1\C(=O)OC1N=O**
  CN=C=CN=O.O=C=O   barrier 38.1 ± 0.7 kcal/mol; reaction energy -16.2 ± 0.6 kcal/mol  (retro-[2+2] cycloaddition)
  C/N=C1\C(=O)O\C1=N\O   barrier 59.1 ± 0.6 kcal/mol; reaction energy -12.1 ± 0.6 kcal/mol  ([1,3] hydrogen shift)
  C=N[C@@]12C(=O)O[C@@H]1N2O   barrier 63.9 ± 0.7 kcal/mol; reaction energy 14.9 ± 0.6 kcal/mol

**NC=C=C(F)CC(=O)C1CO1**
  F.N=CC#CCC(=O)C1CO1   barrier 33.2 ± 0.8 kcal/mol; reaction energy 9.9 ± 0.8 kcal/mol  (loss of hydrogen fluoride)
  NC=C=C(F)/C=C(\O)C1CO1   barrier 53.3 ± 0.8 kcal/mol; reaction energy 3.0 ± 0.8 kcal/mol
  NC=C=C(F)CC(=O)CC=O   barrier 58.3 ± 2.2 kcal/mol; reaction energy -24.3 ± 0.8 kcal/mol
  C=C(F)/C(=C\N)CC=O.[C-]#[O+]   barrier 60.4 ± 0.8 kcal/mol; reaction energy -39.2 ± 0.8 kcal/mol  (loss of carbon monoxide)
  NC=C=C(F)/C=C(/O)C1CO1   barrier 65.4 ± 0.8 kcal/mol; reaction energy 3.9 ± 0.8 kcal/mol  ([1,3] hydrogen shift)
  N/C=C1\O[C@@H]([C@@H]2CO2)C=C1F   barrier 72.5 ± 0.8 kcal/mol; reaction energy -16.0 ± 0.8 kcal/mol

**C=CC1CN(SC=S)/C1=N\N**
  C=CC1CN=C1N=[NH2+].S=C[S-]   barrier 38.3 ± 2.2 kcal/mol; reaction energy 30.0 ± 0.8 kcal/mol  (dissociation)
  C=CC1CN=C1N=N.S=CS   barrier 43.4 ± 0.8 kcal/mol; reaction energy 25.3 ± 0.8 kcal/mol

**CC(=O)C(=O)F.O=CC=C=C=S**
  CC(O)(C(=O)F)C(=C=S)C=C=O   barrier 32.2 ± 2.2 kcal/mol; reaction energy -27.1 ± 0.8 kcal/mol  (addition)
  C[C@@]1(C(=O)F)OSC#C[C@H]1C=O   barrier 34.3 ± 0.8 kcal/mol; reaction energy 20.6 ± 0.8 kcal/mol  ([4+2] cycloaddition)
  CC(=O)[C@@]1(F)O[C@@H](C=O)C#CS1   barrier 35.2 ± 0.8 kcal/mol; reaction energy 26.3 ± 0.8 kcal/mol  ([4+2] cycloaddition)
  CC(=O)C(O)(F)C(=C=S)C=C=O   barrier 37.1 ± 2.2 kcal/mol; reaction energy -21.9 ± 0.8 kcal/mol  (addition)
  CC(O)(OC=C=C=C=S)C(=O)F   barrier 39.3 ± 2.2 kcal/mol; reaction energy 3.2 ± 0.8 kcal/mol  (addition)
  C=C(OC(=C=S)CC=O)C(=O)F   barrier 39.8 ± 0.8 kcal/mol; reaction energy -9.9 ± 0.8 kcal/mol  (addition)
  CC(=O)C(O)(F)OC=C=C=C=S   barrier 43.0 ± 2.2 kcal/mol; reaction energy 5.8 ± 0.8 kcal/mol  (addition)
  O=C(F)C(=O)CC(=C=S)/C=C\O   barrier 44.8 ± 2.2 kcal/mol; reaction energy -27.1 ± 0.9 kcal/mol  (addition)

**SC1=COCC1**
  C1C[C@@H]2S[C@@H]2O1   barrier 44.2 ± 0.4 kcal/mol; reaction energy -2.5 ± 0.4 kcal/mol
  S=C1CCOC1   barrier 61.8 ± 0.4 kcal/mol; reaction energy -0.3 ± 0.4 kcal/mol  ([1,3] hydrogen shift)
  C/C=C(/S)C=O   barrier 65.7 ± 0.4 kcal/mol; reaction energy -3.5 ± 0.4 kcal/mol
  SC1=C[OH+]C[CH-]1   barrier 83.7 ± 0.5 kcal/mol; reaction energy 74.5 ± 0.5 kcal/mol  (hydrogen shift)

**CC(=S)SC(=O)F**
  CC(=S)OC(F)=S   barrier 36.5 ± 0.5 kcal/mol; reaction energy 18.3 ± 0.5 kcal/mol  ([1,3] shift of a group)
  C=C=S.OC(F)=S   barrier 49.1 ± 0.5 kcal/mol; reaction energy 36.3 ± 0.5 kcal/mol
  C=C(S)SC(=O)F   barrier 59.5 ± 0.5 kcal/mol; reaction energy 7.2 ± 0.5 kcal/mol  ([1,3] hydrogen shift)